Easiest reactions found, calculated (electronic energies, gas phase; reactants and products apart; ±0.8 kcal/mol)

product, barrier, reaction energy (kcal/mol)

Start: CBC.COC(=O)/C=C\CO
COC(=O)CC(CO)B(C)C	6.6	-32.7  (addition)
CB[C@@H](C(=O)OC)[C@H](C)CO	21.2	-21.4
C.CB(C)OC(=O)/C=C\CO	57.9	-47.7